Computed reactions and their energies (electronic energies, gas phase; reactants and products apart; closed-shell steps only)

reaction, reaction energy (kJ/mol)
NCC(O)/N=N/CO>>C=N.O/C=N\NCO,+69 ± 2
NCC(O)/N=N/CO>>C=N.O/C=N/NCO,+83 ± 2
NCC(O)/N=N/CO>>C=C(O)/N=N/CO.N,+40 ± 2
NCC(O)/N=N/CO>>NCC(O)N/N=C/O,-32 ± 2
NCC(O)/N=N/CO>>NC/C(O)=N\NCO,-26 ± 2
FC[C@@H]1OCNN2CO[C@@H]12>>C=O.FCC1C=NNCO1,-25 ± 3
FC[C@@H]1OCNN2CO[C@@H]12>>C=NNCOC(C=O)CF,-57 ± 3
FC[C@@H]1OCNN2CO[C@@H]12>>FC[C@@H]1OC[NH2+]N2[CH-]O[C@@H]12,+299 ± 3
FC[C@@H]1OCNN2CO[C@@H]12>>OCNN1COC1/C=C/F,+14 ± 3
CC1=C(C=N)C1.O=c1ocns1>>CC1=C(/C=N/C2(O)OC=NS2)C1,+7 ± 4
CC1=C(C=N)C1.O=c1ocns1>>C=C1C[C@@]1(C=N)[C@]1(O)OC=NS1,-50 ± 4
CC1=C(C=N)C1.O=c1ocns1>>C[C@@]1([C@@]2(O)OC=NS2)C=C1C=N,+4 ± 4
CC1=C(C=N)C1.O=c1ocns1>>C[C@@]1([C@]2(O)OC=NS2)CC1=C=N,-26 ± 4
C/C(=N/CC#N)OC#N>>C#N.CC(=O)/N=C\C#N,+4 ± 3
C/C(=N/CC#N)OC#N>>C/C(=N/C1C=N1)OC#N,+162 ± 3
C=C=C(C)C1BCC(Cl)=C1O>>C=C1[C@@]2(Cl)CB[C@]1(C)C=C2O,-82 ± 3
C=C=C(C)C1BCC(Cl)=C1O>>C=C[C@@]1(C)[C@H]2BC=C(Cl)[C@]21O,-17 ± 3
C=C=C(C)C1BCC(Cl)=C1O>>C=C/C(C)=C/BCC(Cl)=C=O,+18 ± 3
COC1OCC(C)(C)O1>>C=C(C)COC(O)OC,+59 ± 2
COC1OCC(C)(C)O1>>COCC(C)(C)OC=O,-10 ± 2
COC1OCC(C)(C)O1>>COC(C)(C)COC=O,-11 ± 2
COC1OCC(C)(C)O1>>COC(O)OC=C(C)C,+44 ± 2
COC1OCC(C)(C)O1>>COC(=O)OC(C)(C)C,-95 ± 2
COC1OCC(C)(C)O1>>C.CC1(C)COC(=O)O1,-85 ± 2